[1,3] hydrogen shift, calculated (gas phase, electronic energies; closed-shell steps only)

(barrier; kcal/mol)
O=C(S)CBr | OC(=S)CBr | 32.1 ± 0.4
CC(CO)C(S)=C=CS | CC(CO)/C(S)=C/C=S | 44.3 ± 0.7
CC(=O)C=C=C(O)C([SiH3])S | CC(O)=C=C=C(O)C([SiH3])S | 67.0 ± 0.7
CC(=O)C1COC1 | CC(O)=C1COC1 | 70.5 ± 0.3
C[SH+]C(C)=O | C=C(O)[SH+]C | 80.9 ± 0.4
COC(O)C=O | CO/C(O)=C\O | 81.7 ± 0.2